Computed reactions, easiest found (gas phase, no zero-point energy; reactants and products apart; closed-shell steps only; machine-learned potential)

CCCC1=CN=C(Cl)C1
1. CCCC1C=NC(Cl)=C1; barrier 32.7 ± 0.6 kcal/mol, energy change +4.8 ± 0.6 kcal/mol
2. CCCC1=CC(Cl)N=C1; barrier 34.3 ± 0.6 kcal/mol, energy change +2.8 ± 0.6 kcal/mol
3. C[C@@H]1C[C@@]12C=N[C@H](Cl)C2; barrier 73.2 ± 0.6 kcal/mol, energy change +9.8 ± 0.6 kcal/mol
4. CC/C=C1\C=NC(Cl)C1; barrier 78.0 ± 0.7 kcal/mol, energy change +2.5 ± 0.6 kcal/mol

OCC1(Br)C=C1
1. OCC1=CC1Br; barrier 20.9 ± 0.4 kcal/mol, energy change -0.1 ± 0.4 kcal/mol
2. BrC1=CC1.C=O; barrier 54.0 ± 0.4 kcal/mol, energy change +27.7 ± 0.4 kcal/mol
3. Br[C@@]12CO[C@@H]1C2; barrier 62.2 ± 2.1 kcal/mol, energy change -2.9 ± 0.4 kcal/mol

C1=NCN=NOO1
1. O=[N+]=NC/N=C\[O-]; barrier 2.3 ± 0.5 kcal/mol, energy change -1.0 ± 0.5 kcal/mol
2. C1=NCOO1.N#N; barrier 7.3 ± 0.5 kcal/mol, energy change -79.8 ± 0.5 kcal/mol

Br.C#CCc1ccccc1
1. C=C(Br)Cc1ccccc1; barrier 33.6 ± 0.7 kcal/mol, energy change -33.6 ± 0.7 kcal/mol
2. C#CCC1(Br)C=CC=CC1; barrier 41.6 ± 0.8 kcal/mol, energy change +11.7 ± 0.8 kcal/mol
3. C#CCC1=CC=CC(Br)C1; barrier 41.8 ± 0.8 kcal/mol, energy change +11.2 ± 0.8 kcal/mol
4. C#CC[C@H]1C=C[C@H](Br)C=C1; barrier 41.8 ± 0.8 kcal/mol, energy change +13.4 ± 0.8 kcal/mol
5. Br/C=C/Cc1ccccc1; barrier 42.1 ± 0.7 kcal/mol, energy change -31.5 ± 0.7 kcal/mol

O=C1C2C(=O)N12.O[SiH2]C(O)O
1. O=C1[C@@H]2N1[C@@]2(O)O[SiH2]C(O)O; barrier 38.0 ± 0.9 kcal/mol, energy change -11.9 ± 0.8 kcal/mol

CC=C=NCCNN
1. CC=C=NCC=N.N; barrier 67.3 ± 0.6 kcal/mol, energy change -12.1 ± 0.6 kcal/mol

C#C[Si](C)(C)C.FB(F)F
1. C[Si](C)(C)/C(F)=C/B(F)F; barrier 34.0 ± 0.7 kcal/mol, energy change +11.9 ± 0.7 kcal/mol
2. C[Si](C)(C)/C(=C/F)B(F)F; barrier 34.1 ± 0.7 kcal/mol, energy change +8.0 ± 0.7 kcal/mol
3. C#C[Si](C)(C)F.CB(F)F; barrier 42.9 ± 0.7 kcal/mol, energy change -5.3 ± 0.7 kcal/mol
4. C[Si](C)(C)C#CB(F)F.F; barrier 48.3 ± 0.7 kcal/mol, energy change +22.9 ± 0.7 kcal/mol
5. C#C[Si](C)(C)CB(F)F.F; barrier 54.7 ± 0.7 kcal/mol, energy change +27.1 ± 0.7 kcal/mol

C[C@@H](C(=O)Cl)[C@@H](O)Br
1. Br.CC(C=O)C(=O)Cl; barrier 34.1 ± 0.6 kcal/mol, energy change +14.0 ± 0.6 kcal/mol
2. C[C@H]1C(=O)O[C@H]1Br.Cl; barrier 39.2 ± 0.6 kcal/mol, energy change +14.4 ± 0.6 kcal/mol
3. CC(=C=O)C(O)Br.Cl; barrier 46.7 ± 0.6 kcal/mol, energy change +28.1 ± 0.6 kcal/mol
4. C[C@@H](O)[C@H](Br)C(=O)Cl; barrier 69.7 ± 0.6 kcal/mol, energy change +3.7 ± 0.6 kcal/mol